Computed reactions, easiest found (gas phase, no zero-point energy; products apart; closed-shell steps only; from a machine-learned potential)

CCC(C)P
1. CC.CC=P; activation energy 367 ± 2 kJ/mol   reaction energy +88 ± 1 kJ/mol
2. CCCCP; activation energy 466 ± 9 kJ/mol   reaction energy +1 ± 1 kJ/mol
3. CCPCC; activation energy 508 ± 9 kJ/mol   reaction energy -12 ± 1 kJ/mol

C=C(OC)/C(=C/C)C(=S)CC
1. C=[O+][C-](C)/C(=C/C)C(=S)CC; activation energy 245 ± 3 kJ/mol   reaction energy +176 ± 3 kJ/mol
2. C=C(OC)C1=C(CC)SCC1; activation energy 253 ± 3 kJ/mol   reaction energy -73 ± 3 kJ/mol
3. CC[C@@]12SCC(OC)=C1[C@H]2C; activation energy 318 ± 9 kJ/mol   reaction energy +120 ± 3 kJ/mol

C/C=C(\C)C(C)(OCO)SC
1. C=S.CC/C(C)=C(\C)OCO; activation energy 176 ± 3 kJ/mol   reaction energy +112 ± 3 kJ/mol
2. C/C=C(\C)C(C)(O)SC.C=O; activation energy 187 ± 3 kJ/mol   reaction energy +47 ± 3 kJ/mol
3. CC[C@@]1(C)OCO[C@@]1(C)SC; activation energy 222 ± 3 kJ/mol   reaction energy -59 ± 3 kJ/mol
4. C=C/C(C)=C(/C)SC.OCO; activation energy 333 ± 3 kJ/mol   reaction energy +49 ± 3 kJ/mol
5. C/C=C(\C)C(C)=S.COCO; activation energy 339 ± 3 kJ/mol   reaction energy +63 ± 3 kJ/mol

C=CN(O)C(C)(C)N
1. C=C=NC(C)(C)N.O; activation energy 285 ± 2 kJ/mol   reaction energy -79 ± 2 kJ/mol
2. C=CN(O)C(=C)C.N; activation energy 301 ± 2 kJ/mol   reaction energy +85 ± 2 kJ/mol

CNn1nccc1CC=N
1. CN1C(N)Cc2ccnn21; activation energy 211 ± 3 kJ/mol   reaction energy -24 ± 3 kJ/mol
2. C[N-]n1[nH+]ccc1CC=N; activation energy 244 ± 3 kJ/mol   reaction energy +141 ± 3 kJ/mol
3. CNn1nccc1/C=C/N; activation energy 261 ± 3 kJ/mol   reaction energy -7 ± 3 kJ/mol
4. CNN1N=C[C@@H]2[C@@H](C=N)[C@@H]21; activation energy 313 ± 9 kJ/mol   reaction energy +145 ± 3 kJ/mol

CC(C)S/C(C=O)=C\F
1. C=CC.O=CC(=S)CF; activation energy 210 ± 3 kJ/mol   reaction energy +122 ± 3 kJ/mol
2. C[C@@H]1C[C@@H](F)/C(=C\O)S1; activation energy 305 ± 3 kJ/mol   reaction energy -50 ± 3 kJ/mol

C=C(CC)OC(C)O
1. CC=O.CCC(C)=O; activation energy 136 ± 1 kJ/mol   reaction energy +3 ± 1 kJ/mol
2. C=C(O)CC.CC=O; activation energy 198 ± 1 kJ/mol   reaction energy +52 ± 1 kJ/mol
3. C=CO.CCC(C)=O; activation energy 215 ± 1 kJ/mol   reaction energy +42 ± 1 kJ/mol
4. CCC(=O)CC(C)O; activation energy 283 ± 1 kJ/mol   reaction energy -64 ± 1 kJ/mol
5. C=COC(=C)CC.O; activation energy 293 ± 1 kJ/mol   reaction energy +90 ± 1 kJ/mol

C[C@@](F)(Cl)[Si@@H]1C=C[Si@H]1N
1. C[C@@]1(Cl)[Si@H](N)C=C[Si@H]1F; activation energy 140 ± 3 kJ/mol   reaction energy -289 ± 3 kJ/mol
2. C[C@]1(F)[Si@H](N)C=C[Si@H]1Cl; activation energy 142 ± 3 kJ/mol   reaction energy -195 ± 3 kJ/mol
3. C[C@]1(F)C=C[Si@@H](N)[Si@@H]1Cl; activation energy 155 ± 3 kJ/mol   reaction energy -175 ± 3 kJ/mol
4. C/C(F)=[Si]1/C=C[SiH]1N.Cl; activation energy 269 ± 3 kJ/mol   reaction energy +158 ± 3 kJ/mol
5. C/C(Cl)=[Si]1\C=C[SiH]1N.F; activation energy 295 ± 3 kJ/mol   reaction energy +116 ± 3 kJ/mol
6. C=C[Si@H]([SiH]=N)[C@](C)(F)Cl; activation energy 323 ± 3 kJ/mol   reaction energy +123 ± 3 kJ/mol

CC(=S)N1CN1
1. CC1=NCNS1; activation energy 137 ± 9 kJ/mol   reaction energy -170 ± 2 kJ/mol
2. C=[NH+]/N=C(/C)[S-]; activation energy 143 ± 2 kJ/mol   reaction energy -64 ± 2 kJ/mol
3. CC1=NNCS1; activation energy 184 ± 2 kJ/mol   reaction energy -130 ± 2 kJ/mol
4. C=C([S-])N1C[NH2+]1; activation energy 197 ± 2 kJ/mol   reaction energy +174 ± 2 kJ/mol
5. CC12NCN1S2; activation energy 214 ± 9 kJ/mol   reaction energy +1 ± 2 kJ/mol

FC(Br)ON1CC1
1. C1=NC1.OC(F)Br; activation energy 328 ± 2 kJ/mol   reaction energy -35 ± 2 kJ/mol

CC(C)C#CCCN
1. C=CC#CC(C)C.N; activation energy 275 ± 2 kJ/mol   reaction energy +57 ± 2 kJ/mol
2. CC(C)C1=CCCN1; activation energy 349 ± 3 kJ/mol   reaction energy -107 ± 2 kJ/mol
3. CC(C)C#CCC=N.[H][H]; activation energy 453 ± 2 kJ/mol   reaction energy +127 ± 2 kJ/mol

CN[C]C1=C(C)C1
1. CN=C=C=C(C)C; activation energy 155 ± 2 kJ/mol   reaction energy -173 ± 2 kJ/mol
2. CN=C=C1CC1C; activation energy 194 ± 2 kJ/mol   reaction energy -140 ± 2 kJ/mol